Lowest calculated barriers found (electronic energies, gas phase; products apart; from a machine-learned potential)

# C=C(C)[C@@H](SC)[C@H](C)S
1. CC=S.CSC=C(C)C; ΔE 21.3 ± 0.6 kcal/mol, activation energy 41.5 ± 0.6 kcal/mol
2. C=S.CC(C)=CC(C)S; ΔE 26.4 ± 0.6 kcal/mol, activation energy 42.4 ± 0.6 kcal/mol
3. CS[C@H]1[C@H](C)SC1(C)C; ΔE -6.5 ± 0.6 kcal/mol, activation energy 51.5 ± 2.1 kcal/mol
4. CS[C@@H]1[C@H](C)CS[C@H]1C; ΔE -16.7 ± 0.6 kcal/mol, activation energy 63.6 ± 2.1 kcal/mol
5. C=C(C)CSC.CC=S; ΔE 22.8 ± 0.6 kcal/mol, activation energy 79.0 ± 0.6 kcal/mol